Calculated relative energies of isomers, eV (electronic energies, gas phase; best shapes found; ±0.03 eV)

isomer,energy
NC1COC(/N=C/Cl)=C1S,0.00
NC1CO/C(=N/CCl)C1=S,0.02
NC1COC(/N=C\Cl)=C1S,0.05
N[C@@H]1CO[C@]2(/N=C\Cl)S[C@H]12,0.13
C=NC1=C(SCl)C(N)CO1,0.22
NC(C=O)C(S)=C=NCCl,0.74
N=CCOC(=C=S)NCCl,1.44